Computed reactions and their energies (gas phase, electronic energies; products apart; closed-shell steps only; machine-learned potential, ±0.7 kcal/mol)

# C[C@@]1(CO)NO[C@H](Cl)S1
* C/C(=C/O)NOC(S)Cl, ΔE = +21.1 kcal/mol
* CC(=S)NCO.O=CCl, ΔE = -28.4 kcal/mol
* C=O.CC(N)=S.O=CCl, ΔE = -7.8 kcal/mol
* C[C@H]1NO[C@H](Cl)S[C@@H]1O, ΔE = +4.3 kcal/mol